Computed reactions, easiest found (electronic energies, gas phase; reactants and products apart; closed-shell steps only)

Start: CC(C)(O)CS.O=C1NCOO1
- CC(C)(CS)OC(=O)NCOO: Ea = 39.9 ± 0.8 kcal/mol, ΔE = -14.6 ± 0.8 kcal/mol
- CC(C)(O)CSC1(O)NCOO1: Ea = 40.0 ± 0.8 kcal/mol, ΔE = -0.3 ± 0.8 kcal/mol

Start: C[C@@H](P)S[C@@H](Cl)CCCS
- CC=P.SCCCC(S)Cl: Ea = 59.4 ± 0.7 kcal/mol, ΔE = 22.1 ± 0.7 kcal/mol
- CC=[PH2]SC(Cl)CCCS: Ea = 71.4 ± 2.1 kcal/mol, ΔE = 25.4 ± 0.7 kcal/mol
- CC(P)Cl.S=CCCCS: Ea = 73.7 ± 0.7 kcal/mol, ΔE = 21.8 ± 0.7 kcal/mol
- C/C=[S+]\[C-](Cl)CCCS.P: Ea = 78.0 ± 2.1 kcal/mol, ΔE = 59.1 ± 0.7 kcal/mol
- C.P=CSC(Cl)CCCS: Ea = 84.0 ± 2.2 kcal/mol, ΔE = 17.4 ± 0.7 kcal/mol